Isomers, calculated energies in kcal/mol (gas phase, electronic energies; best shapes found; machine-learned potential, ±0.6 kcal/mol)

| isomer | energy |
|---|---|
| [SiH3]OCc1ccccc1 | 0.0 |
| C1=CC2[SiH2]OCC2=CC1 | 11.4 |
| C=C1C=CC=CC1O[SiH3] | 29.6 |
| C1=CC2C=C(C1)CO[SiH2]2 | 46.3 |

---

| isomer | energy |
|---|---|
| C=N/C(C)=C\C(=C)C | 0.0 |
| CC#C/C(C)=N\CC | 6.5 |
| C=NC(C)=C=C(C)C | 12.0 |
| C/N=C(/C)C1=C(C)C1 | 25.6 |